Computed reactions and their energies (electronic energies, gas phase; reactants and products apart; closed-shell steps only; from a machine-learned potential, ±0.6 kcal/mol)

Reactant: CN1C(=O)BOCN1[SiH3]
Product: C=NN(C)C(=O)BO[SiH3]
Reaction energy: -12.3 kcal/mol

Reactant: CN1C(=O)BOCN1[SiH3]
Product: C/N=C(\O)BO/C=N\[SiH3]
Reaction energy: -4.1 kcal/mol

Reactant: CN1C(=O)BOCN1[SiH3]
Product: C/N=C(\O)BOCN=[SiH2]
Reaction energy: 21.9 kcal/mol

Reactant: CN1C(=O)BOCN1[SiH3]
Product: C=NC(=O)BOCN[SiH3]
Reaction energy: -1.0 kcal/mol

---

Reactant: C#CCC(C)S.N=C1OOS1
Product: C[C@@H](S)C=C=C[C@]1(N)OOS1
Reaction energy: -16.2 kcal/mol

---

Reactant: C=C=C=NSC
Product: C=CC#N.C=S
Reaction energy: -18.8 kcal/mol

Reactant: C=C=C=NSC
Product: C=C(C#N)SC
Reaction energy: -45.1 kcal/mol

---

Reactant: CCC(N)(S)CCN
Product: CCC([NH3+])([S-])CCN
Reaction energy: 21.0 kcal/mol

Reactant: CCC(N)(S)CCN
Product: CCC(=N)CCN.S
Reaction energy: 14.7 kcal/mol

Reactant: CCC(N)(S)CCN
Product: CC/C(N)=C\CN.S
Reaction energy: 18.5 kcal/mol

Reactant: CCC(N)(S)CCN
Product: CC.NCCC(N)=S
Reaction energy: 0.4 kcal/mol

Reactant: CCC(N)(S)CCN
Product: CCC(N)=S.CCN
Reaction energy: 4.2 kcal/mol